Computed activation energies (gas phase, no zero-point energy; relative to separate molecules; ±3 kJ/mol)

{
 "reactant": "C#CN(C)OCCC",
 "reactions_kj_mol": [
  {
   "product": "C=C=NC.CCC=O",
   "barrier": 107
  }
 ]
}

* * *

{
 "reactant": "O=C1[BH2-][OH+]C1P.OCC1=CC1S",
 "reactions_kj_mol": [
  {
   "product": "O=C1[BH2-][OH+][C@H]1P[C@]1(CO)C[C@H]1S",
   "barrier": 147,
   "type": "addition"
  }
 ]
}